Isomers, calculated energies in kcal/mol (electronic energies, gas phase; best shapes found; from a machine-learned potential, ±0.6 kcal/mol)

CCC(Cl)C/C=N\N < CCC(Cl)C/C=[NH+]\[NH-] < CCC(Cl)C[C]NN
0, 20, 41

---

[O+]#CCc1cccs1 < O=C/C=C1\C=CC=[S+]1 < O=C=CC1C=CC=[S+]1 ≈ OC1=C2C=C[S+]=C2C1
0, 6, 11, 11